[1,3] hydrogen shift, calculated (gas phase, electronic energies; closed-shell steps only; ±0.6 kcal/mol)

barrier in kcal/mol
- C#CC#C[C@H]1CCC[C@]1(N)S → C#CC#C[C@H]1CCC[C@]1([NH3+])[S-]: 31.8
- C[BH2-]/[O+]=C(/C)OC(=O)CC1CC1 → C[BH2-]/[O+]=C(/C)O/C(O)=C/C1CC1: 81.3
- CC(C)C1NC1=N → CC(C)C1N=C1N: 70.1
- C=CC(O)C(N)=S → C=CC(O)C(=N)S: 41.0